Calculated reactions, lowest barriers found (electronic energies, gas phase; reactants and products apart; closed-shell steps only)

Reactant: CN1N=C=NSC1=O
Product: C/[N+](=N/C#N)C([O-])=S
Barrier: 0.61 ± 0.09 eV
Reaction energy: 0.29 ± 0.09 eV

Reactant: CN1N=C=NSC1=O
Product: C/N=C([O-])/[S+]=N\C#N
Barrier: 1.06 ± 0.09 eV
Reaction energy: 0.64 ± 0.09 eV

Reactant: O=C(OOF)O[C@]12N[C@H]1N2
Product: N=CC(=N)OC(=O)OOF
Barrier: 0.53 ± 0.03 eV
Reaction energy: -2.83 ± 0.03 eV

Reactant: CC[C@@H](C[C@@H](C)F)N=N
Product: C=C.CC(F)C/C=N/N
Barrier: 2.17 ± 0.03 eV
Reaction energy: 0.99 ± 0.03 eV

Reactant: CC[C@@H](C[C@@H](C)F)N=N
Product: C=C(C)F.CC/C=N/N
Barrier: 2.29 ± 0.03 eV
Reaction energy: 0.85 ± 0.03 eV

Reactant: CC[C@@H](C[C@@H](C)F)N=N
Product: C/C=C/C(CC)N=N.F
Barrier: 2.93 ± 0.03 eV
Reaction energy: 0.66 ± 0.03 eV

Reactant: CC1(O)C=CC(=S)O1
Product: C/C(O)=C\C1SC1=O
Barrier: 1.85 ± 0.03 eV
Reaction energy: 0.82 ± 0.02 eV

Reactant: CC1(O)C=CC(=S)O1
Product: CC(=O)/C=C\C(O)=S
Barrier: 1.87 ± 0.02 eV
Reaction energy: 0.21 ± 0.02 eV

Reactant: CC1(O)C=CC(=S)O1
Product: CC(=O)C(O)C=C=S
Barrier: 2.29 ± 0.03 eV
Reaction energy: 0.95 ± 0.02 eV

Reactant: CC1(O)C=CC(=S)O1
Product: C[C@@]12OC(=S)C[C@@H]1O2
Barrier: 3.21 ± 0.02 eV
Reaction energy: 0.73 ± 0.02 eV

Reactant: CC1(O)C=CC(=S)O1
Product: C=CC(=S)OC(C)=O
Barrier: 3.79 ± 0.02 eV
Reaction energy: 0.32 ± 0.02 eV

Reactant: CC1(O)C=CC(=S)O1
Product: C.O=C1C=CC(=S)O1
Barrier: 3.87 ± 0.02 eV
Reaction energy: 0.20 ± 0.02 eV

Reactant: CC1(O)O/C(=C(/P)Cl)OS1
Product: CC(O)=S=O.O=C=C(P)Cl
Barrier: 1.25 ± 0.03 eV
Reaction energy: 1.03 ± 0.03 eV

Reactant: C=NCC(Cl)=C=NC
Product: C#N.C=C(Cl)/C=N/C
Barrier: 1.86 ± 0.03 eV
Reaction energy: -0.44 ± 0.02 eV

Reactant: C=NCC(Cl)=C=NC
Product: C/N=C1\N2CC1(Cl)C2
Barrier: 2.00 ± 0.02 eV
Reaction energy: 0.82 ± 0.02 eV

Reactant: C=NCC(Cl)=C=NC
Product: C=N/C(=N\C)C(=C)Cl
Barrier: 2.39 ± 0.09 eV
Reaction energy: -0.64 ± 0.02 eV

Reactant: C=NCC(Cl)=C=NC
Product: C=N/C=C(\Cl)[C]NC
Barrier: 2.59 ± 0.02 eV
Reaction energy: 0.84 ± 0.02 eV

Reactant: C=NCC(Cl)=C=NC
Product: C=NC#CCN=C.Cl
Barrier: 2.94 ± 0.02 eV
Reaction energy: 1.11 ± 0.02 eV

Reactant: C=NCC(Cl)=C=NC
Product: C=NC=C=C=NC.Cl
Barrier: 3.11 ± 0.02 eV
Reaction energy: 1.02 ± 0.02 eV

Reactant: C=CC/C=C\F.Nc1cc(=O)so1
Product: C[C@@H](C/C=C\F)[C@@H]1C(=N)OSC1=O
Barrier: 1.31 ± 0.04 eV
Reaction energy: -0.89 ± 0.04 eV

Reactant: C=CC/C=C\F.Nc1cc(=O)so1
Product: C=CCC[C@@H](F)[C@@H]1C(=N)OSC1=O
Barrier: 1.49 ± 0.04 eV
Reaction energy: -0.82 ± 0.04 eV

Reactant: C=CC/C=C\F.Nc1cc(=O)so1
Product: C=CC[C@@H](CF)[C@@H]1C(=N)OSC1=O
Barrier: 1.58 ± 0.04 eV
Reaction energy: -0.75 ± 0.04 eV

Reactant: C=CC/C=C\F.Nc1cc(=O)so1
Product: C=C/C=C/[C@@H](F)[C@]1(O)C=C(N)OS1
Barrier: 2.02 ± 0.04 eV
Reaction energy: -0.04 ± 0.04 eV

Reactant: C=CC/C=C\F.Nc1cc(=O)so1
Product: NC1=CC(O)(C/C=C/C=C\F)SO1
Barrier: 2.03 ± 0.04 eV
Reaction energy: -0.12 ± 0.04 eV

Reactant: C=CC/C=C\F.Nc1cc(=O)so1
Product: C=CC/C=C\F.N=C1CC(=O)SO1
Barrier: 2.70 ± 0.04 eV
Reaction energy: 0.32 ± 0.04 eV

Reactant: C=CC/C=C\F.Nc1cc(=O)so1
Product: NC1=C=C(OCCC/C=C\F)SO1
Barrier: 2.89 ± 0.04 eV
Reaction energy: 1.19 ± 0.04 eV

Reactant: CCC(C)(C)C1CNC1=O
Product: C=CC(C)(C)CC.N=C=O
Barrier: 2.42 ± 0.03 eV
Reaction energy: 0.46 ± 0.03 eV

Reactant: CCC(C)(C)C1CNC1=O
Product: CCC(C)(C)C1CN=C1O
Barrier: 2.81 ± 0.03 eV
Reaction energy: 0.70 ± 0.03 eV

Reactant: CCC(C)(C)C1CNC1=O
Product: CC=C(C)C.OC1=CCN1
Barrier: 3.39 ± 0.03 eV
Reaction energy: 2.42 ± 0.03 eV

Reactant: CCC(C)(C)C1CNC1=O
Product: CCC(C)(C)C(=C=O)CN
Barrier: 3.56 ± 0.03 eV
Reaction energy: 0.78 ± 0.03 eV

Reactant: CCC(C)(C)C1CNC1=O
Product: CCC(C)(C)C1=C(O)NC1
Barrier: 3.86 ± 0.03 eV
Reaction energy: 1.35 ± 0.03 eV

Reactant: CCC(C)(C)C1CNC1=O
Product: CCC(C)(C)CCN=C=O
Barrier: 4.23 ± 0.03 eV
Reaction energy: -0.23 ± 0.03 eV

Reactant: FC1(F)CCCC1
Product: F.FC1=CCCC1
Barrier: 2.76 ± 0.02 eV
Reaction energy: 0.98 ± 0.02 eV

Reactant: FC1(F)CCCC1
Product: F[C@@H]1CCC[C@@H]1F
Barrier: 4.02 ± 0.02 eV
Reaction energy: 0.47 ± 0.02 eV

Reactant: FC1(F)CCCC1
Product: F.F[C@@]12CC[C@@H]1C2
Barrier: 4.17 ± 0.02 eV
Reaction energy: 2.30 ± 0.02 eV

Reactant: FC1(F)CCCC1
Product: C=C(F)CCCF
Barrier: 5.09 ± 0.02 eV
Reaction energy: 1.09 ± 0.02 eV

Reactant: FC1(F)CCCC1
Product: C=C.FC1(F)CC1
Barrier: 5.25 ± 0.09 eV
Reaction energy: 2.56 ± 0.02 eV

Reactant: C1=NC23C=[PH]2N3S1.FC=C=CBr
Product: F/C=C\[C@@H](Br)[C@@]12C=PN1SC=N2
Barrier: 0.75 ± 0.04 eV
Reaction energy: -2.16 ± 0.04 eV

Reactant: C1=NC23C=[PH]2N3S1.FC=C=CBr
Product: F/C=C\[C@@H](Br)[C@H]1[P-][N+]2=C1N=CS2
Barrier: 0.81 ± 0.04 eV
Reaction energy: -1.88 ± 0.04 eV

Reactant: C1=NC23C=[PH]2N3S1.FC=C=CBr
Product: FC(C#CBr)C1NC23C=[PH]2N3S1
Barrier: 1.62 ± 0.04 eV
Reaction energy: -0.47 ± 0.04 eV

Reactant: C=C(C)[SiH2]C(C)CN
Product: C=C(C)[SiH2]N.C=CC
Barrier: 2.13 ± 0.02 eV
Reaction energy: 0.02 ± 0.02 eV

Reactant: C=C(C)[SiH2]C(C)CN
Product: CC1CNC(C)(C)[SiH2]1
Barrier: 2.58 ± 0.02 eV
Reaction energy: -0.36 ± 0.02 eV

Reactant: C=C(C)[SiH2]C(C)CN
Product: C=C(C)[SiH2]C(=C)C.N
Barrier: 2.88 ± 0.02 eV
Reaction energy: 0.51 ± 0.02 eV

Reactant: C=C(C)[SiH2]C(C)CN
Product: C[C@@H]1CNC[C@H](C)[SiH2]1
Barrier: 4.22 ± 0.02 eV
Reaction energy: -0.52 ± 0.02 eV

Reactant: C=C(C)[SiH2]C(C)CN
Product: C[C@@H]1CC[C@@H](CN)[SiH2]1
Barrier: 4.38 ± 0.03 eV
Reaction energy: -0.57 ± 0.02 eV

Reactant: C=C(C)[SiH2]C(C)CN
Product: C=C(C)[SiH2]CC.C=N
Barrier: 4.40 ± 0.02 eV
Reaction energy: 0.91 ± 0.02 eV

Reactant: CC/C=C/[C@@H](C)[C@@H](C)O
Product: C/C=C/CCC.CC=O
Barrier: 1.98 ± 0.02 eV
Reaction energy: 0.64 ± 0.02 eV

Reactant: CC/C=C/[C@@H](C)[C@@H](C)O
Product: CCC[C@H]1O[C@H](C)[C@@H]1C
Barrier: 3.13 ± 0.02 eV
Reaction energy: 0.30 ± 0.02 eV

Reactant: CC/C=C/[C@@H](C)[C@@H](C)O
Product: C.CC/C=C/C(C)C=O
Barrier: 3.90 ± 0.02 eV
Reaction energy: 0.54 ± 0.02 eV

Reactant: CC/C=C/[C@@H](C)[C@@H](C)O
Product: CC/C=C/CC.CC=O
Barrier: 3.92 ± 0.02 eV
Reaction energy: 0.66 ± 0.02 eV